Isomers by computed energy, kcal/mol (electronic energies, gas phase; best shapes found; from a machine-learned potential)

CC#CC1=C[C@@H](N)[C@@]1(C)Cl  0.0
C=C(Cl)[C@@H]1N[C@@H]1C#CCC  14.5 ± 0.7
C/C=C\[C@@]12[C@@H]3[C@@H](N31)[C@@]2(C)Cl  21.8 ± 0.7
CC=C=C1[C@H]2N[C@H]2[C@@]1(C)Cl  22.0 ± 0.7

C[C@@]12C[C@@H](C1)C(=N)N2  0.0
C[C@@]12C[C@@H](C1)C(N)=N2  1.9 ± 0.6
CC12CC=C(N)N1C2  4.4 ± 0.6
C=C1CC(C(=N)N)C1  4.6 ± 0.6
CC1(N=C=N)CCC1  5.0 ± 0.6

C=CC(C#CC)(CC)N=C  0.0
C=C=C1[C@H](C)[C@@]1(CC)N=C  14.3 ± 0.7
C=C=C1N(C)C1(C=C)CC  23.8 ± 0.7

OC12[BH2-][NH+]1CC=C2  0.0
[BH3-][NH+]1C=CC=C1O  5.9 ± 0.5
[BH3-]C1C=C[NH+]=C1O  7.4 ± 0.5
B[C@H]1C=CN[C@@H]1O  15.4 ± 0.5

CSCC(=S)C(C)(C)N  0.0
CS/C=C(/S)C(C)(C)N  6.9 ± 0.6
CSCC1(S)NC1(C)C  12.7 ± 0.6

C=c1[pH][nH]so/c1=C\C  0.0
CC1CC2=C1OSNP2  5.8 ± 0.6
C=C(P=N)/C(=C/C)OS  14.4 ± 0.6
C=C([PH]#[N+][S-])/C(O)=C/C  17.7 ± 2.1
C/C=C1\O[S+]2[N-][PH]2=C1C  22.4 ± 0.6

OC[C@]1(O)CS[C@H]1S  0.0
OCC(O)CSC=S  0.4 ± 0.6
OCC(O)(C=S)CS  5.4 ± 0.6

CCC(O)=C=C(C)C#N  0.0
CCC(=N)C(C)=C=C=O  6.9 ± 0.6
CC#CC(=O)CCC=N  7.8 ± 0.6
CC1=C=C(O)CCC1=N  16.1 ± 0.6
CC1=C2C(=O)CCC12N  25.1 ± 0.6

COC(Cl)C(C)=O  0.0
COC(C)(Cl)C=O  3.6 ± 0.5
C=C(Cl)C(O)OC  11.4 ± 0.5
CO[C@H]1O[C@]1(C)Cl  19.3 ± 0.5

CC(S)C1=NSCN1  0.0
C/C(S)=C1/NCSN1  15.2 ± 0.6
CC(S)C1=N[SH+]C[N-]1  31.3 ± 0.6